Easiest reactions found, calculated (gas phase, no zero-point energy; reactants and products apart; closed-shell steps only)

# FC1C=NOC1.S=C1CCOO1

| product | barrier (kcal/mol) | reaction energy (kcal/mol) | kind |
|---|---|---|---|
| F[C@H]1CON[C@H]1SC1=CCOO1 | 34.2 ± 0.8 | +7.8 ± 0.8 | addition |
| FC1CON(SC2=CCOO2)C1 | 44.8 ± 0.8 | +12.2 ± 0.8 | addition |
| FC1=CN(SC2CCOO2)OC1 | 51.2 ± 0.9 | +17.6 ± 0.8 | addition |

* * *

# C[C@]12CC(=O)N=N[C@H]1CO2

| product | barrier (kcal/mol) | reaction energy (kcal/mol) | kind |
|---|---|---|---|
| C=C(C)OC/C=N\N=C=O | 42.1 ± 0.7 | -4.3 ± 0.7 |  |
| C=C/N=N\C(=O)CC(C)=O | 45.4 ± 0.7 | -2.0 ± 0.7 |  |
| C=O.CC1=CN=NC(=O)C1 | 46.9 ± 0.9 | +11.0 ± 0.7 | retro-[2+2] cycloaddition |
| CC1=CC(=O)N=NC1CO | 55.1 ± 0.7 | -11.9 ± 0.7 |  |

* * *

# CCN(C)COCC(C)C

| product | barrier (kcal/mol) | reaction energy (kcal/mol) | kind |
|---|---|---|---|
| CC(C)C=O.CCN(C)C | 60.3 ± 0.7 | +8.1 ± 0.7 |  |
| C=CC.CCN(C)COC | 92.7 ± 0.7 | +28.0 ± 0.7 | loss of propene |
| CC1CCOC1.CCNC | 103.3 ± 0.7 | +7.7 ± 0.7 |  |
| CC(C)CCCN(C)CO | 107.8 ± 0.7 | -6.8 ± 0.7 |  |

* * *

# C=N/C(C(=O)NC)=C(\Cl)OC

| product | barrier (kcal/mol) | reaction energy (kcal/mol) | kind |
|---|---|---|---|
| C=NC(=C(\Cl)OC)/C(O)=N\C | 49.0 ± 0.8 | +13.5 ± 0.8 | [1,3] hydrogen shift |
| C=N/C(=C\Cl)C(=O)NC.C=O | 79.4 ± 2.1 | +8.6 ± 0.8 | loss of formaldehyde |

* * *

# C/C(C=[NH2+])=N\O[BH2-]C(=O)OCS

| product | barrier (kcal/mol) | reaction energy (kcal/mol) | kind |
|---|---|---|---|
| C/C(=C\N)NOBC(=O)OCS | 37.1 ± 0.8 | -19.1 ± 0.8 | [1,3] hydrogen shift |
| C/C(CN)=N\O[BH2-]C#[O+].O=CS | 37.8 ± 0.9 | -3.7 ± 0.8 |  |
| C/C(=N\O[BH2-]C#[O+])C(N)SCO | 43.1 ± 0.8 | -15.1 ± 0.8 |  |
| C/C(CN)=N\O[BH2-]C1=[O+]CSO1 | 63.3 ± 2.2 | +24.7 ± 0.8 |  |

* * *

# CO[C@H]1CN[C@@H](F)C1

| product | barrier (kcal/mol) | reaction energy (kcal/mol) | kind |
|---|---|---|---|
| COC1CC=NC1.F | 39.9 ± 0.6 | +11.4 ± 0.6 | loss of hydrogen fluoride |
| COC1C=CNC1.F | 43.7 ± 0.6 | +17.6 ± 0.6 | loss of hydrogen fluoride |
| COC(C)C/N=C\F | 108.4 ± 0.6 | +11.4 ± 0.6 |  |